Calculated barriers (gas phase, electronic energies; relative to separate molecules; closed-shell steps only)

**C1=CCC=CC1.N[SiH2]CF**
  N[Si@@H](CF)[C@H]1CC=CCC1   Ea = 2.22 ± 0.03 eV  (addition)
  N[SiH2][C@@H]1CC=CC[C@@H]1CF   Ea = 2.80 ± 0.03 eV
  FC[SiH2]NC1CC=CCC1   Ea = 2.84 ± 0.03 eV  (addition)
  CF.N[SiH2]C1C=CCC=C1   Ea = 3.20 ± 0.03 eV

---

**CCCNC(O)(F)CC**
  CCCNC(=O)CC.F   Ea = 0.81 ± 0.03 eV  (loss of hydrogen fluoride)
  CCC/N=C(\O)CC.F   Ea = 1.39 ± 0.03 eV  (loss of hydrogen fluoride)
  C/C=C(\F)NCCC.O   Ea = 2.74 ± 0.03 eV  (loss of water)
  CC.CCCNC(=O)F   Ea = 3.47 ± 0.03 eV  (loss of ethane)

---

**N/N=C/C1C/C1=C/O**
  C=C(C=O)/C=C\NN   Ea = 1.30 ± 0.09 eV
  N/N=C/[C@@H]1C[C@@H]1C=O   Ea = 2.41 ± 0.02 eV  ([1,3] hydrogen shift)

---

**C=C[C@@H](C)[C@@H](BC)C(Cl)Cl**
  BC.C=C/C(C)=C/C(Cl)Cl   Ea = 1.19 ± 0.03 eV
  C=CC(C)/C=C\Cl.CBCl   Ea = 1.59 ± 0.03 eV
  C=CC(C)/C(BC)=C/Cl.Cl   Ea = 2.54 ± 0.03 eV  (loss of hydrogen chloride)
  CB[C@@H]1[C@H](C)CCC1(Cl)Cl   Ea = 4.23 ± 0.03 eV

---

**C=C(C)C(C)/C(=C\O)OCC**
  CCO[C@@]1(C=O)[C@H](C)C1(C)C   Ea = 1.26 ± 0.02 eV
  C=C.C=C(C)C(C)C(=O)CO   Ea = 2.26 ± 0.02 eV  (loss of ethylene)

---

**NC1=CCOCCS1**
  C=COCCC(N)=S   Ea = 2.18 ± 0.02 eV
  C=CC(N)SCC=O   Ea = 2.28 ± 0.02 eV
  C=CC1(N)OCCS1   Ea = 2.49 ± 0.02 eV  ([1,3] shift of a group)
  N=C1CCOCCS1   Ea = 2.59 ± 0.02 eV  ([1,3] hydrogen shift)
  [NH-]C1=CCOCC[SH+]1   Ea = 2.75 ± 0.02 eV  ([1,3] hydrogen shift)
  N=C=CCOCCS   Ea = 3.07 ± 0.02 eV
  C=COC/C=C(/N)S   Ea = 3.35 ± 0.09 eV

---

**C=C(NC)NN.CSSC(C)=S**
  C/N=C(\CSC(C)SSC)NN   Ea = 0.94 ± 0.04 eV  (addition)

---

**CN=C=C(NC)C(F)=S**
  C=[NH+]C(/C=N/C)=C(/F)[S-]   Ea = 1.54 ± 0.03 eV  ([1,4] hydrogen shift)
  CNC(C)(C#N)C(F)=S   Ea = 2.04 ± 0.09 eV  ([1,3] shift of a group)
  C/N=C1\C(=N/C)C1(F)S   Ea = 2.47 ± 0.03 eV
  C/N=C(/C=N/C)C(F)=S   Ea = 2.51 ± 0.03 eV  ([1,3] hydrogen shift)
  C=N.CN=C=C=C(F)S   Ea = 3.02 ± 0.03 eV

---

**C=NC1(Cl)CC1**
  ClC1=NCCC1   Ea = 2.08 ± 0.09 eV  ([1,3] shift of a group)
  ClCN=C1CC1   Ea = 2.17 ± 0.02 eV  ([1,3] shift of a group)
  C=C/C(Cl)=N\C   Ea = 2.45 ± 0.09 eV
  C=NC(=C)CCl   Ea = 2.46 ± 0.09 eV
  C=NC1=CC1.Cl   Ea = 2.47 ± 0.02 eV  (loss of hydrogen chloride)
  C=N[C@@H]1C[C@@H]1Cl   Ea = 4.04 ± 0.02 eV

---

**O=C1S[C@@H]2N=CO[C@@]1(Cl)N2**
  N=C(Cl)C(=O)S/C=N\C=O   Ea = 1.24 ± 0.03 eV
  O=C(S)C1(Cl)N=CN=CO1   Ea = 1.47 ± 0.03 eV
  O=CNC1N=C(Cl)C(=O)S1   Ea = 2.04 ± 0.03 eV

---

**C=C1CC(CNN)(C(F)=S)O1**
  NNCC1=C(F)SCC(=O)C1   Ea = 1.66 ± 0.03 eV  ([3,3] sigmatropic shift)
  C=C1CSC(F)=C(CNN)O1   Ea = 1.97 ± 0.09 eV  ([3,3] sigmatropic shift)
  C=C1CC(C=N)(C(F)=S)O1.N   Ea = 2.79 ± 0.03 eV  (loss of ammonia)
  C[C@@]12C[C@@](C(F)=S)(CN1N)O2   Ea = 3.29 ± 0.03 eV
  C=C=C.NNCC(=O)C(F)=S   Ea = 3.39 ± 0.03 eV  (retro-[2+2] cycloaddition)

---

**COC(C)(O)C(=O)NN**
  CO[C@@]1(C)O[C@@]1(O)NN   Ea = 1.90 ± 0.03 eV
  CC(=O)C(=O)NN.CO   Ea = 1.95 ± 0.03 eV  (loss of methanol)
  C/C(O)=C(/O)NN.C=O   Ea = 3.21 ± 0.03 eV  (loss of formaldehyde)
  CO[C@@]1(O)C[C@]1(O)NN   Ea = 3.34 ± 0.03 eV